Addition: 6 computed examples (gas phase, electronic energies; relative to separate molecules; closed-shell steps only; ±0.03 eV)

(barrier, reaction energy; eV)
C/C(O)=C\P.NBCN=O | C=C(O)C(P)ONCBN | 1.38 | -0.31
C/C(O)=C\NO.O=c1cco[nH]1 | CC(=O)[C@@H](NO)[C@H]1CC(=O)NO1 | 1.43 | -1.15
C=NC(=N)Cl.ClCC1NN1 | N/C(Cl)=N\CC(Cl)C1NN1 | 1.87 | -1.22
C=CC(Cl)=C=O.ON1CC1Cl | C/C=C(/Cl)C(=O)C1(Cl)CN1O | 2.08 | -1.37
CC(C)/C=C/Br.N[C@@H]1C[C@@H]1Br | CC(C)[C@H](CBr)N[C@@H]1C[C@@H]1Br | 2.30 | -0.85
CC#CC(=O)Br.CC1CS1 | CC(=C=C(O)Br)C1(C)CS1 | 3.05 | -0.36